Addition, calculated (gas phase, electronic energies; relative to separate molecules; closed-shell steps only; from a machine-learned potential)

barrier in kJ/mol
C=C(S)P(C)O.NOC/C=C/S → CP(O)[C@](C)(S)[C@H](C=S)CON: 97 ± 4
CSC1(S)C=C1.O=NCCCO → CS[C@]1(S)C[C@@H]1OCCCN=O: 167 ± 4
C=NC(C)=S.CCN1CC1 → CCN1CC1C/N=C(/C)S: 133 ± 3
C/C=N\COO.NN/C=C(/N)O → C[C@H](NCOO)[C@H](NN)C(=N)O: 100 ± 4
CC1(Cl)CSC1.CN1C=CC1=O → CN1C(O)=C[C@H]1[C@H]1SC[C@]1(C)Cl: 348 ± 9
C#C[SiH2]C.CP1C2CN21 → C[SiH2]/C=C\C12CN1P2C: 312 ± 9
O=CNC(=O)F.Oc1ccco1 → O=C(F)NC(O)Oc1ccco1: 155 ± 4
C[C@H]1C(=S)[C@@H]1C.NC1CC=CN1 → C[C@H]1C(S[C@H]2C=N[C@@H](N)C2)[C@@H]1C: 84 ± 4
BrCC1C=N1.C=C(C)OCS → CC(C)(OCS)C1N=C1CBr: 152 ± 3
BN[C@H]1C[C@H]1C.N/N=N\C(O)F → C[C@@H]1C[C@@H]1NBN(NN)[C@@H](O)F: 174 ± 4
C=NC=C=CN.CC(=N)C(C)P → C=NC#C[C@H](N)[C@](C)(N)[C@H](C)P: 153 ± 4
CC(N)(N)CCl.N#CCC(CF)C1=NS1 → C[C@](N)(CCl)NC(=N)C[C@H](CF)C1=NS1: 247 ± 4
N/C(O)=C/P.SC1=CC=CC1 → N[C@H](O)[C@@H](P)[C@@H]1C=CCC1=S: 159 ± 3
C1=NOC12CP2.CNC1C=C1N → CN[C@H]1C=C1N[C@H]1NO[C@@]12CP2: 214 ± 4
C=CO/N=C/Cl.OCCOCS → CC(OCCOCS)O/N=C/Cl: 216 ± 4
C=CC(F)(F)F.O=C(F)SCP → O=C(F)SCPCCC(F)(F)F: 290 ± 4
C=C(S)P(C)O.NOC/C=C/S → C=C(S)P(C)OC(S)CCON: 206 ± 4
C=C(C#N)C#N.NC=C=CS → N#CC(C#N)CC(S)C#CN: 115 ± 3
C=C1NC1=O.OCC(=S)C=S → O=C1N=C1CC(S)(C=S)CO: 42 ± 3
O=C=C1CCS1.SCC1=NS1 → O=CC1(N2S/C2=C\S)CCS1: 165 ± 9
C=CN1C=C1C.FC1C=N1 → C=CN1C(=C)[C@H]1N1C[C@@H]1F: 90 ± 3
NCc1ccccc1.[CH2-][S+](C)C → [CH2-][S+](C)CC1C=CCC=C1CN: 319 ± 4
C#CCC=O.C/C(CF)=N/O → CC(C=C=CC=O)(CF)NO: 132 ± 3
N/C(O)=C/P.SC1=CC=CC1 → NC(=O)[C@H](P)[C@@]1(S)C=CCC1: 159 ± 3
C/C(F)=C(\O)Br.O=CC(F)Cl → C[C@](F)(C(=O)Br)[C@H](O)[C@@H](F)Cl: 40 ± 3